Substituent effects on [R]CC(=N)C1CC1 (loss of methanol), computed (electronic energies, gas phase; closed-shell steps only; lowest routes found; machine-learned potential)

R = hydroxy: N=C(CO)C1CC1 → CO.N#CC1CC1

barrier, kcal/mol
N#CCC(=N)C1CC1 → CC#N.N#CC1CC1: 92.7 ± 0.6
N=C(CO)C1CC1 → CO.N#CC1CC1: 98.8 ± 2.1
CSCC(=N)C1CC1 → CSC.N#CC1CC1: 99.3 ± 0.6
N=C(CCl)C1CC1 → CCl.N#CC1CC1: 100.4 ± 0.6
CC(=N)C1CC1 → C.N#CC1CC1: 100.5 ± 0.5